[1,2] hydrogen shift, calculated barrier (electronic energies, gas phase; closed-shell steps only; from a machine-learned potential, ±0.02 eV)

barrier in eV
Cc1csnc1F → Cc1[c-][sH+]nc1F: 3.67
CC(C#N)NC1(C)CC1 → C[C-](C#N)[NH2+]C1(C)CC1: 3.19
C=NCNNC(N)COC → C=N[CH-][NH2+]NC(N)COC: 3.42
SN1CC1CCl → S[NH+]1C[C-]1CCl: 2.98
N/C=C(\O)C1CCN1 → N[C][C@H](O)[C@H]1CCN1: 2.71
C1=CNC[SiH2]C1 → [C]1CC[SiH2]CN1: 2.74
FC(F)=C1C2CN12 → FC(F)=C1[C-]2C[NH+]12: 2.37
C=NCC(=O)C(C)(C)S → C=[NH+]/C=C(\[O-])C(C)(C)S: 2.73
CCC1=C(O)NN1 → CCC1=[NH+][N-]C1O: 2.08
C=NC#CNCC → C=N[C]/C=N\CC: 3.05
C=C(CN)C(Br)(Br)C/C=N/N → C=C(CN)C(Br)(Br)C/C=[NH+]/[NH-]: 3.02
C[C@]1(Br)[C@H]2CN=C(Cl)NN21 → CC1(Br)[C-]2CN=C(Cl)N[NH+]21: 2.96